Loss of hydrogen, calculated barrier (gas phase, no zero-point energy; closed-shell steps only)

barrier in kcal/mol
- O/C=C\CBr → O=C/C=C\Br.[H][H]: 71.5 ± 0.3
- CSCC=O → CSC=C=O.[H][H]: 77.9 ± 0.4
- O=CCCO → O=C1CCO1.[H][H]: 84.3 ± 0.2
- C/C=C/CCl → C=C/C=C\Cl.[H][H]: 93.8 ± 0.4
- CSCC=O → O=C1CSC1.[H][H]: 95.9 ± 0.4
- CC(C)=O → O=C1CC1.[H][H]: 121.2 ± 2.0